Isomers, calculated energies in kJ/mol (electronic energies, gas phase; best shapes found; from a machine-learned potential, ±2 kJ/mol)

Cn1[c-][n+](C)cc1Cl  0
[C-]#[N+]C(C)(Cl)/C=N/C  29
C/N=C1\C(Cl)=CN1C  88
CC#[N+][CH-]/C(Cl)=N/C  91
CN1[C]C(Cl)N(C)[C]1  199
CN1[C][NH+](C)[C-]=C1Cl  298

O=C=NC1CCC1=O  0
O=C1CCC=NC1=O  0
O=C=N[C@@H]1C[C@H]1C=O  29
O=C1N=C2CCC2O1  47
O=C=NC1CC=C1O  58
O=C1NC2=C(CC2)O1  85

C=NNC(=O)C(C)NC=O  0
C=NNC(=O)C(C)/N=C/O  49
C=NN[C@@H]1O[C@H](O)N=C1C  96

CC[C@@H]1C[C@@H]2CC[C@H]1[C@H]2O  0
CC[C@@H]1C[C@@H]2CC[C@H]1OC2  14
CCC1=CCCC(CO)C1  29

OC1=C(Cl)CC=C1  0
CC1(Cl)C=CC1=O  55
O=C1C[C@@H]2C[C@]12Cl  90
O=C=C[C@@H]1C[C@H]1Cl  97
OC1=C(Cl)[C@H]2C[C@@H]12  190
OC1=C[C@@H]2C[C@]12Cl  197

COC(=O)C1=C(C)NCNC1  0
COC(=O)C1CNCN=C1C  3
C=C1NCNCC1C(=O)OC  29
C=NCC(C(C)=N)C(=O)OC  66
C=NCC(C(=C)N)C(=O)OC  73
C=NC(=C)C(CN)C(=O)OC  93
C=NCNC(=C)CC(=O)OC  109
C=C1NC[NH2+]C/C1=C(\[O-])OC  206